Substituent effects on [R]C1C=COC=C1, calculated (gas phase, electronic energies; closed-shell steps only; lowest routes found)

R = methylthio: CSC1C=COC=C1 → CSC1=C[C@H]2O[C@H]2C1

| R | barrier (kcal/mol) | reaction energy (kcal/mol) |
|---|---|---|
| oxiranyl | 78.6 ± 0.4 | 11.1 ± 0.4 |
| chloro | 84.7 ± 0.5 | 14.2 ± 0.5 |
| 4-pyridyl | 74.8 ± 0.8 | 8.7 ± 0.8 |
| H | 77.2 ± 0.2 | 12.3 ± 0.3 |
| methylthio | 80.2 ± 0.6 | 11.1 ± 0.6 |
| silyl | 73.4 ± 0.5 | 9.3 ± 0.5 |
| dimethylamino | 77.4 ± 0.7 | 5.7 ± 0.6 |
| isopropenyl | 77.2 ± 0.4 | 6.8 ± 0.4 |
| propargyl | 77.2 ± 0.4 | 11.4 ± 0.4 |